Calculated barriers (electronic energies, gas phase; relative to separate molecules)

C#CCC=N.C1=CCC=C1
* C#CC[C@@H]1N[C@@H]2C=C[C@H]1C2, barrier 91 ± 3 kJ/mol
* N=CCC1=C[C@@H]2C=C[C@H]1C2, barrier 93 ± 3 kJ/mol
* C#C/C=C/NC1C=CCC1, barrier 140 ± 3 kJ/mol
* C=C(CC=N)C1C=CC=C1, barrier 143 ± 3 kJ/mol
* N=CC=C=CC1C=CCC1, barrier 147 ± 3 kJ/mol
* C#C/C=C/NC1CC=CC1, barrier 152 ± 3 kJ/mol
* C#CCC(=N)C1C=CCC1, barrier 177 ± 3 kJ/mol
* C#CC[C@@H](N)[C@H]1C=C=CC1, barrier 322 ± 3 kJ/mol

---

CC(=N)CCl.O=CO
* CC(N)(CCl)OC=O, barrier 119 ± 2 kJ/mol
* C/C(=C\Cl)NC(O)O, barrier 137 ± 2 kJ/mol
* C=C(CCl)NC(O)O, barrier 189 ± 2 kJ/mol
* C/C(CCl)=N/C=O.O, barrier 190 ± 2 kJ/mol

---

CC=N.OO
* CC(N)OO, barrier 133 ± 2 kJ/mol

---

C[C@@H]1OC=C(S)[C@@H](C)O1
* C[C@H]1O[C@H](C)[C@@H]2S[C@@H]2O1, barrier 213 ± 3 kJ/mol
* C=CO[C@H](C)[C@H](S)C=O, barrier 239 ± 3 kJ/mol
* C[C@@H]1OCC(=S)[C@@H](C)O1, barrier 258 ± 3 kJ/mol
* C=CO/C=C(/S)C(C)O, barrier 325 ± 3 kJ/mol